Isomers, calculated energies in kJ/mol (gas phase, electronic energies; best shapes found)

isomer,energy
CCOB(C)O,0
CCOCBO,207 ± 2
CCOBCO,222 ± 2

isomer,energy
CN1CN[C@H](N)S[C@H]1N,0
CN(C=N)CNC(N)S,9 ± 3
CN(C/N=C/N)C(N)S,20 ± 3
CN(CNC=N)C(N)S,26 ± 3
CNCNC(N)SC=N,37 ± 3

isomer,energy
C=C1[C@H](C)[C@@H](C)[C@H]2CN12,0
C=C1CC(C(C)CC)=N1,14 ± 3
C=C=NC(=C)C(C)CC,32 ± 3
C=C=N[C@]1(C)C[C@H]1CC,58 ± 3
CCC(C)[C-]1CCC#[N+]1,185 ± 9

isomer,energy
CC(O)(C#N)C(=N)C=O,0
C[C@]1(C#N)O[C@@H](O)C1=N,50 ± 3
CC1(O)C(=N)N=C1C=O,102 ± 3

isomer,energy
C[C@H]1C=CC(=N)[C@@H]1Cl,0
C[C@H]1C=CC(=N)[C@H]1Cl,3 ± 2
CC1C=CC(N)=C1Cl,5 ± 2
CC1=CC=C(N)C1Cl,8 ± 2
CC1(Cl)C=CC(N)=C1,12 ± 2
CC1=CC(N)(Cl)C=C1,23 ± 2
CC1=C(Cl)C(N)C=C1,27 ± 2
C=C1C=C[C@H](N)[C@@H]1Cl,35 ± 2

isomer,energy
CNC1CN1C(=O)CO,0
CC1CN=C(CO)ON1,51 ± 3
CC1CN/C(=C/O)ON1,116 ± 3